Computed reactions, easiest found (gas phase, electronic energies; relative to the pair in contact; products in contact; closed-shell steps only; machine-learned potential)

reaction, reaction energy, barrier (kcal/mol)
CC(=O)O.[Br-]>>C.O=C=O.[Br-],-0.1 ± 0.4,55.0 ± 0.3
CC(=O)O.[Br-]>>CBr.O=[C-]O,+76.3 ± 0.5,77.6 ± 0.4
O=C(O)Cc1ccncc1.[Br-]>>Brc1ccncc1.C=C([O-])O,+58.6 ± 0.9,69.9 ± 1.0
CS(=O)CC(=O)O.[Br-]>>CBr.O=C(O)CS[O-],+39.7 ± 0.6,48.3 ± 0.6
CS(=O)CC(=O)O.[Br-]>>CSCBr.O=C([O-])O,+4.0 ± 0.7,60.0 ± 0.6
CS(=O)CC(=O)O.[Br-]>>CSO.O=C([O-])CBr,+20.8 ± 0.7,60.3 ± 2.1